Easiest reactions found, calculated (gas phase, no zero-point energy; relative to separate molecules; products in contact; machine-learned potential)

Reactant: CC(O)CNBr.O=NC1=C(O)C1
Product: CC(O)C=N.O/N=C1/CC1=[OH+].[Br-]
Barrier: 31.9 ± 0.9 kcal/mol
Reaction energy: 6.8 ± 2.2 kcal/mol

Reactant: CC(O)CNBr.O=NC1=C(O)C1
Product: O/N=C1/C[C@]1(O)C[C@@H](O)CNBr
Barrier: 45.1 ± 0.9 kcal/mol
Reaction energy: -51.9 ± 0.9 kcal/mol